Easiest reactions found, calculated (gas phase, no zero-point energy; products apart)

product, barrier, reaction energy (kcal/mol)

Start: O=C(C(=O)[N+](=O)[O-])C1CCC1
O=NOC(=O)C(=O)C1CCC1	25.6 ± 0.8	-14.4 ± 0.8
O=C1C(=O)[C@H]2CC[C@@H]12.O=NO	61.3 ± 0.8	14.9 ± 0.8


Start: CSC(=O)C(=O)C(=O)O
CSC(=O)C1(O)OC1=O	38.5 ± 0.6	22.8 ± 0.6
CSC1(O)OC(=O)C1=O	41.4 ± 0.6	19.3 ± 0.6
CSC(O)=C=O.O=C=O	42.4 ± 0.6	23.6 ± 0.6
CS.O=C1OC(=O)C1=O	49.2 ± 0.6	31.9 ± 0.6
CSC(=O)C(=O)O.[C-]#[O+]	53.6 ± 0.6	-5.3 ± 0.6
CSC(=O)C=O.O=C=O	72.4 ± 0.6	-11.0 ± 0.6


Start: C=CC(=O)C=O
CC=C=O.[C-]#[O+]	48.8 ± 0.2	-0.4 ± 0.2
O=CC1=CCO1	53.1 ± 0.3	25.2 ± 0.2
C=C[C]O.[C-]#[O+]	61.2 ± 0.2	48.5 ± 0.2
O=C=CCC=O	69.4 ± 0.3	-0.5 ± 0.2
C=C=C(O)C=O	76.1 ± 0.2	15.6 ± 0.2


Start: O=C(CCO)C(=O)[N+](=O)[O-]
O=NOC(=O)C(=O)CCO	26.1 ± 0.7	-15.2 ± 0.7
O=C=CCO.O=NO.[C-]#[O+]	46.7 ± 0.7	14.6 ± 0.7


Start: O=C(S)C(=O)Br
O=C(Br)C(O)=S	35.8 ± 0.4	3.6 ± 0.4
O=C1SC1(O)Br	36.1 ± 0.4	23.2 ± 0.4


Start: NC(=O)C(=O)C(F)F
N=C(O)C(=O)C(F)F	51.0 ± 0.6	13.6 ± 0.6
N=C1OC1(O)C(F)F	55.7 ± 0.6	40.2 ± 0.6
[NH2+]=C(O)C([O-])=C(F)F	57.4 ± 0.6	36.9 ± 0.6
O=C1NC1(O)C(F)F	58.7 ± 0.6	37.9 ± 0.6
NC(=O)C(O)=C(F)F	85.0 ± 0.6	7.6 ± 0.6


Start: CC(=O)C(=O)C(=O)CCl
CC1(O)O/C(=C\Cl)C1=O	52.7 ± 0.6	14.3 ± 0.6
C=C1OC(O)(CCl)C1=O	58.6 ± 0.6	15.7 ± 0.6
CC(=O)C(=O)/C(O)=C\Cl	68.3 ± 0.6	3.6 ± 0.6
C=C(O)C(=O)C(=O)CCl	70.7 ± 0.6	2.7 ± 0.6


Start: C[Si](C)(C)C(=O)C(=O)C(F)(F)F
C[Si](C)(C)O[C]C(F)(F)F.[C-]#[O+]	44.7 ± 0.8	21.7 ± 0.8
C=[Si](C)C.O=C=C(O)C(F)(F)F	59.3 ± 0.9	69.5 ± 0.8
CC1(C(F)(F)F)O[Si](C)(C)C1=O	68.2 ± 0.8	-24.8 ± 0.8